Calculated reactions, lowest barriers found (gas phase, electronic energies; relative to separate molecules)

C=C/C=C/C1CC1.CO
* C=CCC(OC)C1CC1, energy change -48 ± 2 kJ/mol; barrier 223 ± 2 kJ/mol  (addition)
* COC/C=C\CC1CC1, energy change -35 ± 2 kJ/mol; barrier 230 ± 2 kJ/mol  (addition)
* COC/C=C/CC1CC1, energy change -44 ± 2 kJ/mol; barrier 308 ± 2 kJ/mol  (addition)
* C=CCC(CO)C1CC1, energy change -80 ± 2 kJ/mol; barrier 368 ± 2 kJ/mol  (addition)
C=C/C=C/N(C)C.CN=[N+]=[N-]
* C=C[C@@H]1N=NN(C)[C@H]1N(C)C, energy change -88 ± 3 kJ/mol; barrier 88 ± 3 kJ/mol  ([3+2] cycloaddition)
* CN(C)/C=C/C1CN(C)N=N1, energy change -100 ± 3 kJ/mol; barrier 89 ± 3 kJ/mol  ([3+2] cycloaddition)
* CN(C)/C=C/C1CN=NN1C, energy change -105 ± 3 kJ/mol; barrier 98 ± 3 kJ/mol  ([3+2] cycloaddition)